Calculated reaction energies (gas phase, no zero-point energy; reactants and products apart; closed-shell steps only)

**N/N=C/C1CCC1**

| product | reaction energy (kJ/mol) | kind |
|---|---|---|
| N.N#CC1CCC1 | -89 ± 2 | loss of ammonia |
| N=NCC1CCC1 | 23 ± 2 | [1,3] hydrogen shift |
| NNC=C1CCC1 | 48 ± 2 | [1,3] hydrogen shift |
| C=C(/C=N/N)CC | -41 ± 2 |  |

* * *

**CSC1=C(C)NO1.N=C1C=CSN1F**

| product | reaction energy (kJ/mol) | kind |
|---|---|---|
| C=C1NO[C@]1(SC)[C@@H]1CSN(F)C1=N | -105 ± 4 | addition |

* * *

**N/N=C\B(O)O**

| product | reaction energy (kJ/mol) | kind |
|---|---|---|
| [NH3+]/N=C\B([O-])O | 153 ± 2 | [1,5] hydrogen shift |
| N=NCB(O)O | 25 ± 2 | [1,3] hydrogen shift |
| C=NN.O=BO | 119 ± 2 |  |
| N[NH+]=C=[B-](O)O | 159 ± 2 | [1,2] hydrogen shift |

* * *

**OC(CF)C(S)=C=CCl**

| product | reaction energy (kJ/mol) | kind |
|---|---|---|
| C#CC(=S)C(O)CF.Cl | 58 ± 3 | loss of hydrogen chloride |
| OC(CF)C(=S)/C=C\Cl | -68 ± 3 | [1,3] hydrogen shift |
| O=CCF.SC#CCCl | 85 ± 3 |  |
| C#C/C(S)=C(/O)CF.Cl | 43 ± 3 | loss of hydrogen chloride |
| O/C=C/F.SC#CCCl | 128 ± 3 |  |
| OC(=C/Cl)/C(S)=C\CF | -56 ± 3 | [1,3] shift of a group |
| C=C(O)C(S)=C=CCl.F | 31 ± 3 | loss of hydrogen fluoride |
| O=CCF.SC=C=CCl | 84 ± 3 |  |
| CF.O=CC(S)=C=CCl | 82 ± 3 | loss of fluoromethane |

* * *

**C=COC(N)O.C[Si]1(C)C=C1**

| product | reaction energy (kJ/mol) | kind |
|---|---|---|
| C=C/C=C\[Si](C)(C)OC(N)O | -338 ± 3 |  |
| C=CO[C@H](O)N[C@H]1C[Si]1(C)C | -80 ± 3 | addition |
| C=CO[C@H](O)N[C@@H]1C[Si]1(C)C | -81 ± 3 | addition |

* * *

**O=C=C1O[SiH2]1.ON1C=CSC1**

| product | reaction energy (kJ/mol) | kind |
|---|---|---|
| O=C(O)[C@]1([C@@H]2C=NCS2)O[SiH2]1 | -431 ± 3 |  |

* * *

**CNC(C)C(=S)C=O**

| product | reaction energy (kJ/mol) | kind |
|---|---|---|
| C=NC(C)/C(S)=C\O | 3 ± 2 |  |
| C/C=N/C.OC=C=S | 156 ± 2 |  |
| CNC(C)[C]S.[C-]#[O+] | 201 ± 2 | loss of carbon monoxide |

* * *

**C/C(=C/O)N1C=CO1.C/C(CN)=N/O**

| product | reaction energy (kJ/mol) | kind |
|---|---|---|
| C/C(CN)=N/O.CC(C=O)N1C=CO1 | -13 ± 4 |  |